Isomers by computed energy, kcal/mol (electronic energies, gas phase; best shapes found; machine-learned potential, ±0.6 kcal/mol)

isomer,energy
BrC1=C[C@@H]2CC[C@H]1C2,0
C=C[C@H]1CC=C[C@@H]1Br,7
Br[C@]12C=CCC[C@H]1C2,10

isomer,energy
CCC(=[OH+])[BH-](Cl)C(C)=O,0
CCC(=O)[BH-](Cl)C(C)=[OH+],0
CCC(O)B(Cl)C(C)=O,2